Easiest reactions found, calculated (gas phase, electronic energies; products apart; closed-shell steps only; machine-learned potential, ±0.5 kcal/mol)

Reactant: CC(Cl)C(C)(Cl)Cl
Product: C/C(Cl)=C(/C)Cl.Cl
Barrier: 57.8 kcal/mol
Reaction energy: 15.2 kcal/mol

Reactant: CC(Cl)C(C)(Cl)Cl
Product: C=C(Cl)C(C)Cl.Cl
Barrier: 58.6 kcal/mol
Reaction energy: 18.3 kcal/mol

Reactant: CC(Cl)C(C)(Cl)Cl
Product: C=CC(C)(Cl)Cl.Cl
Barrier: 61.9 kcal/mol
Reaction energy: 21.1 kcal/mol

Reactant: CC(Cl)C(C)(Cl)Cl
Product: CC(C)C(Cl)(Cl)Cl
Barrier: 85.0 kcal/mol
Reaction energy: 7.2 kcal/mol